Ring closure (ring of 6): 6 computed examples (gas phase, no zero-point energy; closed-shell steps only)

(barrier, reaction energy; kJ/mol)
C=C/C(F)=C(/Cl)CN>>FC1=CC[NH2+]C[C-]1Cl  167 ± 2  163 ± 2
C#C/C(N)=C(\C=C=S)CF>>NC1=C=CC(=S)C=C1CF  86 ± 9  -42 ± 9
C=CC1=C(N)C=CCC1C>>C[C@H]1C[C@@H]2C=C(N)C1=CC2  280 ± 3  192 ± 3
O=CSC(N=O)S/N=C1/CO1>>O=CS[C@H]1[N-]O[C@@]2(CO2)N=[S+]1  126 ± 3  69 ± 4
N=C=C=C(C#CCl)N=O>>O=NC1=C=C(Cl)NC#C1  180 ± 9  110 ± 9
C=C=CC(C=O)CSN>>C=C1[CH-]C(C=O)CS[NH2+]1  171 ± 3  158 ± 3